Isomers, calculated energies in eV (electronic energies, gas phase; best shapes found)

isomer,energy
C=P(O)(F)C(=O)N=O,0.00
O=NC(=O)P(O)CF,0.31 ± 0.09
O=NC(O)(CF)P=O,0.40 ± 0.09

---

isomer,energy
COCN(S)C(C)F,0.00
CON(CS)C(C)F,0.97 ± 0.02
CO[NH+](C[S-])C(C)F,2.19 ± 0.02

---

isomer,energy
Cn1ncc(=O)o1,0.00
C[n+]1cc([O-])on1,0.23 ± 0.02
C=N/[NH+]=C\C(=O)[O-],0.48 ± 0.02

---

isomer,energy
BNC(N)OC,0.00
COC1N[BH2-][NH2+]1,0.79 ± 0.02
C[O+]1[BH2-]NC1N,0.91 ± 0.02
[BH2-]=NC([NH3+])OC,1.87 ± 0.02

---

isomer,energy
C[C@H]1C=NN[C@@H]1C,0.00
C=CC(C)/C=N/N,0.82 ± 0.02
C[C@H]1C(N=N)[C@@H]1C,1.12 ± 0.02
C[C@H]1C(=NN)[C@@H]1C,1.52 ± 0.02

---

isomer,energy
O=C/C(=C\CP)N(O)C=C=S,0.00
O=C[C@@]12[C@@H](C(=S)[C@H]1CP)N2O,0.17 ± 0.04
O/C=C(\C=C/P)N(O)C=C=S,0.25 ± 0.03
C=C/C(=C\OP)N(O)C=C=S,0.25 ± 0.03